[1,3] shift of a group, calculated barrier and reaction energy (gas phase, electronic energies; closed-shell steps only)

barrier, reaction energy in kcal/mol
C[SiH2]NC(C)=O | C[SiH2]OC(C)=N | 17.0 ± 0.4 | 3.4 ± 0.4
CS(=O)C[SiH2]O | [CH2-][S+](C)O[SiH2]O | 17.9 ± 0.4 | 4.2 ± 0.5
O=[N+]([O-])C[SiH2]c1ccc(C(F)(F)F)cc1 | C=[N+]([O-])O[SiH2]c1ccc(C(F)(F)F)cc1 | 28.1 ± 1.1 | -8.8 ± 1.1
[CH2+]/C=C\CC(C)(C)C | C=CC(C)C[C+](C)C | 29.1 ± 0.3 | -3.2 ± 0.3
C/C=C(/CCC)O/N=C(/C)N | CCCC(=O)C(C)/N=C(/C)N | 30.7 ± 2.1 | -43.2 ± 0.8
C=NC(=C=O)SBr | C=NC(=S)C(=O)Br | 34.0 ± 2.1 | -5.1 ± 0.5
CC(=O)CC[SiH2]CC(=O)O | C=C(O)O[SiH2]CCC(C)=O | 35.7 ± 0.7 | 3.7 ± 0.7
CC/C=C1\CN1C | CCC1C/C1=N/C | 39.0 ± 2.1 | -6.8 ± 0.5
N#COC(=O)C1(F)CC1 | N#COC1=C(F)CCO1 | 61.4 ± 2.1 | 16.2 ± 0.6
CCN(C)/C(=C/F)OC | CCN(C)C(=O)C(C)F | 65.2 ± 0.6 | -42.7 ± 0.6
C=C(C)O/C(=C\CC)OC | C=C(C)OC(=O)C(C)CC | 70.2 ± 2.0 | -36.1 ± 0.4
COC1=C(C)C(C)CC1 | CC1CCC(=O)C1(C)C | 71.5 ± 0.5 | -24.5 ± 0.4
C[C@@H]1N=N[C@H]1Cl | CC1C=NN1Cl | 72.1 ± 2.0 | 22.9 ± 0.4
C#C[C@@H]1C[C@]1(C)N | CC1(N)C=C=CC1 | 72.8 ± 2.1 | 24.3 ± 2.1